Calculated relative energies of isomers, kJ/mol (gas phase, no zero-point energy; best shapes found)

C=CC#CCCSS < CC=C=C=CCSS < CC=C=CC1CS1=S
0, 30 ± 2, 44 ± 2

CC(=C=C(C)c1ccccc1)C=O < CC#C/C(C)=C\Oc1ccccc1 < CC1=C=C(C)[C@H]2O[C@]23C=CC=C[C@H]13
0, 86 ± 2, 262 ± 2

C=CC(C)(N=C)C(F)F < C=NC/C(=C/C)C(F)F < C=CC1(C(F)F)CN1C < C=C[C-](C(F)F)[N+](=C)C
0, 4 ± 3, 65 ± 3, 124 ± 3

C=NC1=C(Br)CSCP1C < C/N=C1\C(Br)=CSCP1C < CP1CSCC2(Br)CN=C12 < C=NC1=P(C)=CSCC1Br < C=PCSCC(Br)=C=NC
0, 1 ± 3, 9 ± 3, 127 ± 3, 152 ± 3

CC1=NC[C@H]2COC[C@@H]12 < C[C@H]1NC[C@H]2COC=C21 < C=NC(C)C(=C)CC=O < C=C[C@H](C=O)[C@@H](C)N=C < C=NC(C)C1=CCOC1
0, 74 ± 3, 103 ± 3, 109 ± 3, 112 ± 3

BC(=P)C(C)=N < BNC1=C(P)C1 < BC(=P)CC=N < BC(P)C=C=N < N=CCC1=[PH2]B1 < BC1(P)CC1=N
0, 23 ± 2, 26 ± 2, 47 ± 2, 50 ± 2, 94 ± 2

CON1CC[C@H](C)[C@@H]1N < CCCCN(C=N)OC < CONCCC(C)C=N
0, 32 ± 3, 53 ± 3

CCC1COC(=N)C1 < CCC1CC=NOC1 < CCC(C)/C=C\N=O < C=C(CC)CCN=O < CCC1C[C]NOC1
0, 167 ± 2, 258 ± 2, 267 ± 2, 312 ± 2

O=C/C=C\C/C=C/Br < Br/C=C/C=C/C1CO1 < OCC=C=C/C=C/Br < OC/C=C/C=C=CBr < Br[C@H]1C=C[C@@H]1[C@@H]1CO1 < C=[O+][CH-]/C=C/C=C/Br
0, 73 ± 2, 82 ± 2, 85 ± 2, 114 ± 2, 218 ± 9

C1=CCCOC=C1 < C1=C[C@H]2O[C@H]2CC1 < C=CC/C=C\C=O < C=C/C=C\C1CO1 < C/C=C\C=C1\CO1
0, 20 ± 1, 28 ± 1, 114 ± 1, 131 ± 1